Calculated reaction energies (gas phase, no zero-point energy; reactants and products apart; closed-shell steps only; from a machine-learned potential)

OCCC(=S)C1(F)CS1
  C=C(S)C1(F)CS1.C=O   energy change +22.6 ± 0.6 kcal/mol  (loss of formaldehyde)
  F[C@]1([C@]2(S)CCO2)CS1   energy change +9.5 ± 0.6 kcal/mol
  OCCC(=S)C(F)C=S   energy change +4.3 ± 0.6 kcal/mol
  OC/C=C(\S)C1(F)CS1   energy change +2.8 ± 0.6 kcal/mol  ([1,3] hydrogen shift)
  OCCC(=S)C(=S)CF   energy change +1.0 ± 0.6 kcal/mol
  F.OCCC(=S)C1=CS1   energy change +37.5 ± 0.6 kcal/mol  (loss of hydrogen fluoride)
  C=O.CC(=S)C1(F)CS1   energy change +18.0 ± 0.6 kcal/mol  (loss of formaldehyde)

C=C(Br)/C(C)=C/CN
  CC1=C(Br)CC1CN   energy change +2.1 ± 0.6 kcal/mol  (ring closure (ring of 4))
  Br.C#C/C(C)=C/CN   energy change +30.8 ± 0.6 kcal/mol  (loss of hydrogen bromide)
  C=C(Br)[C@H](C)[C@H]1CN1   energy change +10.0 ± 0.6 kcal/mol

CC1=NOC1=N.N=C1CC1O
  C[C@]1(/N=C2\C[C@H]2O)NOC1=N   energy change -17.6 ± 0.8 kcal/mol  (addition)

C/C=C\[C@H](F)[C@H](C)CC
  C=C/C=C/C(C)CC.F   energy change +10.1 ± 0.6 kcal/mol  (loss of hydrogen fluoride)
  C/C=C\C=C(/C)CC.F   energy change +8.3 ± 0.7 kcal/mol  (loss of hydrogen fluoride)
  C=CCC.CC/C=C/F   energy change +27.2 ± 0.6 kcal/mol
  C=C/C=C\C(C)CC.F   energy change +11.9 ± 0.6 kcal/mol  (loss of hydrogen fluoride)
  CC[C@H]1[C@H](C)[C@@H](C)[C@H]1F   energy change +0.5 ± 0.6 kcal/mol
  C[C@@H]1[C@@H](C)[C@H](C)C[C@@H]1F   energy change -19.2 ± 0.6 kcal/mol
  CC[C@H]1C[C@@H](C)C[C@@H]1F   energy change -17.3 ± 0.6 kcal/mol

C=C[C@]1(S)[SiH2][C@H]1P
  C/C=C(/S)[SiH2]C=P   energy change -19.4 ± 0.5 kcal/mol
  C=CC(=[SH+])C([SiH2-])P   energy change +32.6 ± 2.1 kcal/mol  (ring opening)
  C=CC([SiH3])(S)C=P   energy change -6.0 ± 0.5 kcal/mol
  C=C[C-]([SH2+])[SiH2]C=P   energy change +29.8 ± 0.5 kcal/mol
  C[C@@H]1S[C@]12[SiH2][C@H]2P   energy change +1.6 ± 0.5 kcal/mol
  C=CC1[SiH2]C=[PH2]S1   energy change -14.8 ± 0.5 kcal/mol
  C=CC(S)[SiH2]C=P   energy change -15.6 ± 0.5 kcal/mol

O=C=CC1=NNCC1
  O=C=CC1=CC[NH2+][N-]1   energy change +38.3 ± 0.6 kcal/mol  (hydrogen shift)
  O=C=C=C1CCNN1   energy change +16.7 ± 0.6 kcal/mol  ([1,3] hydrogen shift)
  [O-]/C=C/C1=CC[NH+]=N1   energy change +44.4 ± 2.1 kcal/mol  ([1,4] hydrogen shift)
  C=[NH+][N-]C(=C)C=C=O   energy change +37.5 ± 0.6 kcal/mol  (ring opening)
  O=C=CC1=[NH+][N-]CC1   energy change +27.6 ± 0.6 kcal/mol  ([1,2] hydrogen shift)
  OC1=CC12CCN=N2   energy change +44.5 ± 0.6 kcal/mol

C=C1CSNO1.[C-]#[N+]CC(C)=N
  C=C1CSN=C=NCC(C)(N)O1   energy change -63.4 ± 0.8 kcal/mol

CCC(O)COC=O
  CC[C@H]1CO[C@H](O)O1   energy change +6.0 ± 0.3 kcal/mol
  C=C(O)CC.O=CO   energy change +10.8 ± 0.3 kcal/mol  (loss of formic acid)
  CCC(CO)OC=O   energy change +0.6 ± 0.3 kcal/mol
  C/C=C/COC=O.O   energy change +14.2 ± 0.3 kcal/mol  (loss of water)
  CC/C=C/OC=O.O   energy change +15.0 ± 0.3 kcal/mol  (loss of water)
  CC/C=C\OC=O.O   energy change +14.8 ± 0.3 kcal/mol  (loss of water)
  CC.O=CCOC=O   energy change +17.9 ± 0.3 kcal/mol  (loss of ethane)
  CCC=O.COC=O   energy change +15.9 ± 0.3 kcal/mol

COC(C)/C=C(\C)SC
  C/C=C/C(C)SC.C=O   energy change +10.3 ± 0.6 kcal/mol  (loss of formaldehyde)
  CO[C@H](C)[C@H]1CS[C@@H]1C   energy change -4.2 ± 0.6 kcal/mol

CCCPC=C1CC1
  C=CC.P=CC1CC1   energy change +14.6 ± 0.6 kcal/mol  (loss of propene)
  C=C/C=C\PCCC   energy change -17.9 ± 0.6 kcal/mol
  CCC#CPCCC   energy change -11.3 ± 0.6 kcal/mol
  CC1CPCC12CC2   energy change -29.6 ± 0.6 kcal/mol
  C=PC=C1CC1.CC   energy change +19.9 ± 0.6 kcal/mol  (loss of ethane)

CCN1CC1=N
  C=NCC.[C-]#[NH+]   energy change +7.4 ± 0.4 kcal/mol  (retro-[2+1] cycloaddition)
  CC/N=C1\CN1   energy change +2.7 ± 0.4 kcal/mol  ([1,3] shift of a group)
  C=C(N)/N=C/C   energy change -25.6 ± 0.4 kcal/mol
  C=C.NC1=NC1   energy change +18.6 ± 0.4 kcal/mol  (loss of ethylene)
  CCN(C)C#N   energy change -27.5 ± 0.4 kcal/mol

C[C@]1(Cl)O[C@]1(C=N)O[SiH3]
  CC(Cl)(O[SiH3])C(=O)C=N   energy change -15.1 ± 0.6 kcal/mol
  CC(=O)C(Cl)(C=N)O[SiH3]   energy change -17.2 ± 0.6 kcal/mol
  C=C(Cl)C(O)(C=N)O[SiH3]   energy change -8.4 ± 0.6 kcal/mol
  C[C@]1(Cl)O[C@@]12CN[SiH2]O2   energy change -32.0 ± 0.6 kcal/mol